Calculated start, saddle point and product (gas phase, electronic energies; machine-learned potential, ±0.5 kcal/mol)

C1=COCN1 → C=[NH+]/C=C\[O-] (ring opening)

Start (Å)
C 0.682 0.540 0.758
C 1.203 -0.057 -0.314
O 0.239 -0.529 -1.171
C -0.951 -0.513 -0.354
N -0.754 0.483 0.681
H 1.188 1.020 1.575
H 2.226 -0.201 -0.612
H -1.030 -1.499 0.109
H -1.812 -0.305 -0.980
H -1.121 1.386 0.397

Saddle point (Å), 23.1 kcal/mol above the start
C 0.674 0.399 0.734
C 1.259 -0.160 -0.390
O 0.593 -0.712 -1.316
C -1.249 -0.436 -0.175
N -0.718 0.531 0.540
H 1.170 0.978 1.491
H 2.339 -0.057 -0.503
H -0.972 -1.448 0.052
H -2.129 -0.232 -0.765
H -1.097 1.460 0.421

Product (Å), +11.0 kcal/mol from the start
C 0.667 0.564 0.446
C 1.469 -0.410 -0.181
O 1.042 -1.342 -0.875
C -1.493 -0.265 -0.328
N -0.689 0.552 0.323
H 1.079 1.358 1.044
H 2.551 -0.293 -0.013
H -1.058 -1.083 -0.872
H -2.547 -0.056 -0.271
H -1.150 1.302 0.817

Changing bonds at start, saddle and product (Å; atoms numbered as listed): O3–C4 1.44, 2.18, 2.81


C=C/C=C\C=C/N → C=CC/C=C\C=N ([1,5] hydrogen shift)

Start (Å)
C 0.887 1.126 1.042
C -0.427 1.339 0.804
C -1.194 0.975 -0.372
C -1.173 -0.123 -1.167
C -0.515 -1.411 -0.999
C 0.003 -1.919 0.130
N 1.754 0.385 0.284
H 1.329 1.552 1.933
H -0.925 1.989 1.509
H -1.914 1.733 -0.666
H -1.805 -0.066 -2.046
H -0.505 -2.036 -1.885
H 0.419 -2.916 0.140
H -0.008 -1.370 1.060
H 1.442 0.101 -0.629
H 2.726 0.620 0.348

Saddle point (Å), 31.2 kcal/mol above the start
C 0.932 1.185 0.962
C -0.481 1.279 0.931
C -1.151 0.875 -0.201
C -0.606 -0.015 -1.187
C -0.361 -1.450 -0.907
C -0.113 -2.010 0.281
N 1.574 0.448 0.090
H 1.477 1.842 1.632
H -0.955 1.948 1.632
H -2.090 1.373 -0.422
H -1.036 0.126 -2.173
H -0.333 -2.075 -1.792
H 0.074 -3.071 0.358
H -0.116 -1.433 1.195
H 0.722 0.272 -0.910
H 2.556 0.683 0.001

Product (Å), +4.2 kcal/mol from the start
C 1.350 1.475 0.881
C -0.116 1.396 0.850
C -0.889 0.746 -0.034
C -0.451 -0.068 -1.207
C -0.564 -1.551 -0.982
C -0.840 -2.144 0.178
N 2.124 0.757 0.159
H 1.746 2.207 1.590
H -0.611 1.954 1.635
H -1.960 0.808 0.123
H -1.080 0.193 -2.064
H -0.392 -2.165 -1.859
H -0.890 -3.220 0.252
H -1.009 -1.573 1.081
H 0.580 0.166 -1.467
H 3.094 0.993 0.353

Changing bonds at start, saddle and product (Å; atoms numbered as listed): N7–H15 1.01, 1.33, 2.32; C4–H15 2.68, 1.39, 1.09


CC/N=C(\C)C(=O)C=O → C/C=[N+]1/C(C)=C([O-])C1O

Start (Å)
C 0.204 -0.278 -2.570
C -0.632 0.293 -1.435
N -0.311 -0.398 -0.201
C 0.047 0.256 0.836
C 0.205 1.735 1.021
C 0.324 -0.630 2.011
O 0.718 -0.226 3.080
C 0.083 -2.122 1.788
O -0.857 -2.681 2.291
H 1.264 -0.109 -2.387
H 0.040 -1.348 -2.660
H -0.062 0.199 -3.510
H -1.688 0.099 -1.629
H -0.500 1.374 -1.365
H 0.725 2.190 0.182
H -0.772 2.210 1.114
H 0.762 1.922 1.935
H 0.840 -2.660 1.194

Saddle point (Å), 56.3 kcal/mol above the start
C -0.145 -0.995 -2.247
C -0.625 -0.109 -1.120
N 0.202 -0.076 -0.004
C 0.499 0.738 0.970
C 0.597 2.212 0.964
C 0.402 -0.336 2.021
O 0.465 -0.339 3.214
C 0.036 -1.374 0.905
O -1.210 -1.758 0.701
H 0.713 -0.579 -2.777
H 0.134 -1.978 -1.863
H -0.952 -1.135 -2.961
H -1.389 -0.976 -0.297
H -1.000 0.870 -1.400
H 1.005 2.571 0.021
H -0.395 2.649 1.100
H 1.224 2.546 1.787
H 0.827 -2.102 0.682

Product (Å), +14.8 kcal/mol from the start
C -0.233 -0.983 -2.332
C -0.073 0.153 -1.384
N 0.107 -0.021 -0.108
C 0.298 0.798 0.989
C 0.409 2.269 0.963
C 0.347 -0.278 1.911
O 0.430 -0.462 3.111
C 0.185 -1.278 0.730
O -0.924 -2.094 0.680
H 0.593 -1.018 -3.043
H -0.281 -1.933 -1.804
H -1.152 -0.872 -2.909
H -1.584 -1.741 1.283
H -0.109 1.179 -1.726
H 1.251 2.598 0.349
H -0.496 2.735 0.565
H 0.560 2.634 1.976
H 1.059 -1.859 0.445

Bond lengths, start to saddle to product (Å; atoms in order): C2–H13 1.09, 1.42, 3.60; N3–C8 2.66, 1.59, 1.51; O9–H13 4.88, 1.28, 0.96